Lowest calculated barriers found (gas phase, electronic energies; relative to separate molecules; products apart, ions in contact; closed-shell steps only)

**CCSC1(C(C)=O)CN=C1F**

| product | barrier (kcal/mol) | reaction energy (kcal/mol) |
|---|---|---|
| C=N/C(F)=C(/SCC)C(C)=O | 28.2 ± 0.8 | +1.2 ± 0.8 |
| C=C=O.CCSC1=C(F)NC1 | 69.2 ± 0.8 | +38.3 ± 0.8 |
| C=C(O)C1(SCC)CN=C1F | 71.4 ± 0.8 | +9.1 ± 0.8 |
| CCS[C@@]12C=N[C@]1(F)O[C@H]2C | 80.1 ± 0.8 | +19.9 ± 0.8 |

**C/N=C(\SC)C(=N)/C=N\O**

| product | barrier (kcal/mol) | reaction energy (kcal/mol) |
|---|---|---|
| C/N=C(SC)/C(N)=C/N=O | 40.7 ± 0.7 | +5.3 ± 0.7 |
| C.C=NC(=S)C(=N)/C=N\O | 71.5 ± 0.7 | +15.8 ± 0.7 |
| C/N=C(\SC)C(=N)C#[NH+].[OH-] | 78.8 ± 0.7 | +44.5 ± 0.7 |

**C/N=C1N=CC\1=N/F**

| product | barrier (kcal/mol) | reaction energy (kcal/mol) |
|---|---|---|
| F.[C-]#[N+]/C(C#N)=N\C | 61.6 ± 0.7 | -44.2 ± 0.6 |
| C/N=C/C(C#N)=N\F | 119.4 ± 0.6 | -24.0 ± 0.6 |

**C/C=C(/CC)C1CO1**

| product | barrier (kcal/mol) | reaction energy (kcal/mol) |
|---|---|---|
| C=C/C(=C\CO)CC | 47.2 ± 2.1 | -12.3 ± 0.3 |
| CCC(=CC=O)CC | 54.1 ± 2.0 | -26.1 ± 0.3 |
| C=C/C(=C/CO)CC | 61.0 ± 0.4 | -13.0 ± 0.3 |
| C=[O+][CH-]/C(=C\C)CC | 61.3 ± 2.0 | +36.5 ± 0.3 |
| C=C/C(=C/OC)CC | 70.5 ± 0.4 | -7.2 ± 0.3 |

**CCc1nsoso1.N#C/C=C\ON**

| product | barrier (kcal/mol) | reaction energy (kcal/mol) |
|---|---|---|
| C/C=C1\OSOSN1C(=N)/C=C\ON | 41.6 ± 1.0 | +9.8 ± 1.0 |
| N=C=CC(CCc1nsoso1)ON | 90.8 ± 1.0 | +3.9 ± 1.0 |

**CC(=O)OCC=C=[O+]C(C)(C)C**

| product | barrier (kcal/mol) | reaction energy (kcal/mol) |
|---|---|---|
| CC(=[OH+])OCC#COC(C)(C)C | 12.8 ± 0.5 | +7.7 ± 0.5 |

**N=C(O)C#[N+][S-]**

| product | barrier (kcal/mol) | reaction energy (kcal/mol) |
|---|---|---|
| NC(=O)C#[N+][S-] | 36.5 ± 0.4 | -11.6 ± 0.4 |
| N#CC#[N+][S-].O | 68.5 ± 0.4 | +11.2 ± 0.4 |

**C=C(C=C=O)C(=C)CN**

| product | barrier (kcal/mol) | reaction energy (kcal/mol) |
|---|---|---|
| C=C(CN)C1=CC(=O)C1 | 26.5 ± 0.6 | -3.4 ± 0.6 |
| NCC12CCC1=CC2=O | 57.9 ± 0.7 | +27.6 ± 0.7 |

**C=C1CNC1(C)CO**

| product | barrier (kcal/mol) | reaction energy (kcal/mol) |
|---|---|---|
| C=O.CC1=C(C)NC1 | 47.5 ± 0.6 | +21.0 ± 0.6 |
| C#CC(C)(CO)NC | 65.5 ± 2.1 | +13.0 ± 0.6 |
| C[C@@]1(CO)N2C[C@]21C | 82.6 ± 0.6 | +14.8 ± 0.6 |
| C=C=C(C)CO.C=N | 85.2 ± 2.1 | +28.4 ± 0.6 |
| C=C(CN)C(=C)CO | 89.6 ± 0.6 | -5.6 ± 0.6 |
| C[C@@]12COC[C@H]1CN2 | 92.1 ± 0.6 | +21.9 ± 0.6 |

**CC(C)(C)CCSO**

| product | barrier (kcal/mol) | reaction energy (kcal/mol) |
|---|---|---|
| C=CC(C)(C)C.OS | 56.3 ± 0.7 | +26.5 ± 0.6 |
| CC(C)(C)CC=S.O | 56.8 ± 0.6 | +2.1 ± 0.6 |
| C=S=O.CC(C)(C)C | 76.3 ± 0.6 | +19.2 ± 0.6 |

**CC(S)P(C)C.O=CC1CC1=O**

| product | barrier (kcal/mol) | reaction energy (kcal/mol) |
|---|---|---|
| CC(=O)[C@@H](C=O)CP(C)[C@H](C)S | 50.5 ± 2.2 | -42.9 ± 0.8 |

**N[C@@H](F)CO[C@H]1CSCN1**

| product | barrier (kcal/mol) | reaction energy (kcal/mol) |
|---|---|---|
| F.N=CCOC1CSCN1 | 43.8 ± 0.7 | +18.0 ± 0.7 |
| F.N/C=C/OC1CSCN1 | 49.9 ± 0.7 | +19.1 ± 0.7 |
| C=N[C@H](CS)OC[C@@H](N)F | 59.1 ± 0.7 | +16.8 ± 0.7 |